Isomers by computed energy, kcal/mol (gas phase, no zero-point energy; best shapes found; machine-learned potential, ±0.7 kcal/mol)

| isomer | energy |
|---|---|
| Cc1nnc(C)c(Cl)n1 | 0.0 |
| C[C@]12C[C@H](N=N1)N=C2Cl | 23.3 |
| C=C1N=NC(C)N=C1Cl | 29.3 |